Retro-[3+2] cycloaddition: 5 computed examples (electronic energies, gas phase; products apart; closed-shell steps only; from a machine-learned potential, ±0.03 eV)

barrier, reaction energy in eV
C[C@H]1OCN[C@]1(C)C=N>>C=[NH+][C-](C)C=N.CC=O  1.78  +1.58
ClC1OCSS1>>C=O.S=S=CCl  1.68  +1.55
N#CC(=O)C1OCCS1>>C=O.C=[S+]/C=C(\[O-])C#N  2.62  +2.16
CCCC1CNCO1>>C=[NH+][CH2-].CCCC=O  2.31  +2.36
Cn1[c-][n+](C)cc1-c1cccs1>>C#Cc1cccs1.CN=C=NC  3.18  +1.89